Computed barriers and reaction energies (gas phase, no zero-point energy; relative to separate molecules; from a machine-learned potential, ±0.8 kcal/mol)

CC(F)(Br)[C:1]#[N:2].CC/[CH:3]=C(\F)[CH3:4]>>CC[C@H:3](C(F)=[CH2:4])[C:1]([C@@](C)(F)Br)=[NH:2]
broken C4–H5; formed C1–C3, N2–H5
reaction energy -14 kcal/mol; Ea = 35 kcal/mol

CC(F)(Br)[C:1]#[N:2].C[CH2:3]/C=[C:4](/C)F>>C[C@](F)(Br)[C:1](=[NH:2])[C@@:4](C)(F)/C=[CH:3]/C
broken C3–H5; formed C1–C4, N2–H5
reaction energy -14 kcal/mol; Ea = 36 kcal/mol

CC/[CH:2]=[C:3](/C)F.N#CC(F)(Br)[CH3:1]>>CC[CH2:2][C@@:3](C)(F)[CH2:1][C@](F)(Br)C#N
broken C1–H4; formed C1–C3, H4–C2
reaction energy -20 kcal/mol; Ea = 89 kcal/mol